[1,3] hydrogen shift, calculated barrier and reaction energy (gas phase, no zero-point energy; closed-shell steps only; from a machine-learned potential, ±3 kJ/mol)

(barrier, reaction energy; kJ/mol)
CC1=NC(C(=O)S)CC1>>CC1=NC(C(O)=S)CC1  137  10
CC(CBr)C(O)=C=CO>>CC(CBr)/C(O)=C\C=O  174  -104
C/C(S)=C(\N)N(C)CO>>C/C(S)=C(\[NH-])[NH+](C)CO  185  96
CCC(=N)NC>>CC/C(N)=N\C  193  9
CC1(C(O)=C=N)CO1>>CC1(C(=O)C=N)CO1  214  -77
C/C=C(\CC)PC[SiH3]>>CCC(CC)=PC[SiH3]  242  -4
CN/C(=C/N)C(C)C>>C/N=C(/CN)C(C)C  259  -12
C=C(C)NC(C)SC>>CSC(C)N=C(C)C  266  -11
CCC/C=N/C(C)=N/C>>CC/C=C/N/C(C)=N/C  286  -7
C=C(CC)N1CCCC1C>>[CH-]=C(CC)[NH+]1CCCC1C  297  273